[R]c1ccc(Br)[nH]1 ([1,5] hydrogen shift): calculated barriers for 5 substituents R (gas phase, no zero-point energy; lowest routes found; from a machine-learned potential, ±0.03 eV)

R = 2-thienyl: Brc1ccc(-c2cccs2)[nH]1 → BrC1C=CC(c2cccs2)=N1

R,barrier relative to R = H / eV,reaction energy / eV
acetoxy,-0.04,+0.36
trimethylsilyl,+0.05,+0.73
chloromethyl,-0.01,+0.56
H,0.00,+0.62
2-thienyl,-0.03,+0.45
(R = H: 2.22 eV)